[1,2] shift of a group, calculated (gas phase, no zero-point energy; closed-shell steps only)

(barrier, reaction energy; kcal/mol)
CC1=C=C(N)PCN1 | CC1=C([C]N)PCN1 | 38.2 ± 0.6 | -6.6 ± 0.6
CCC(C)ONS | CCC(C)O[SH]=N | 42.2 ± 2.1 | -6.2 ± 0.5
S[C@H](Br)[C@H]1CO1 | Br[SH+][CH-]C1CO1 | 43.0 ± 2.0 | 25.0 ± 0.4
CC(O)SSN(C)S | CC(O)S(=S)N(C)S | 52.6 ± 0.6 | 11.4 ± 0.6
CC(C)=C1CCC1=S | CC(C)=C1[C]SCC1 | 61.1 ± 2.1 | 21.3 ± 0.6
CC1CCC(=O)SC1=S | CC1[C]SSC(=O)CC1 | 61.9 ± 0.6 | 40.9 ± 0.6
CP(S)CF | C=P(C)(F)S | 62.8 ± 0.4 | -7.8 ± 0.3
Cl[C@]12C[C@](Br)(CO1)CS2 | Cl[C-]1CC2(Br)CO[S+]1C2 | 75.5 ± 2.1 | 45.3 ± 0.6
CC1=C(N)C(=O)C1C | CC1=[C-][NH2+]C(=O)C1C | 81.4 ± 2.1 | 45.6 ± 0.6